Easiest reactions found, calculated (gas phase, no zero-point energy; relative to the pair in contact; products in contact; ±0.6 kcal/mol)

From C=C[O-].CSCC=N

| product | reaction energy (kcal/mol) | barrier (kcal/mol) | kind |
|---|---|---|---|
| C=CO.CS/C=C\[NH-] | 6.3 | 9.0 | hydrogen transfer between molecules |
| C=COC.N=CC[S-] | 6.3 | 30.2 | substitution at carbon |
| C=COCC=N.C[S-] | 7.1 | 31.2 | substitution at carbon |